Calculated reaction energies (electronic energies, gas phase; products apart; closed-shell steps only; ±0.6 kcal/mol)

{"reactant": "CC1C=C(F)CCO1", "reactions_kcal_mol": [{"product": "C=C/C=C(/F)CCO", "reaction_energy": 12}, {"product": "C=C/C(F)=C\\C(C)O", "reaction_energy": 12}, {"product": "C.FC1=CCOC=C1", "reaction_energy": 20, "type": "loss of methane"}, {"product": "F[C@H]1CCO[C@@H]2C[C@H]12", "reaction_energy": 13}, {"product": "CC1C=C=CCO1.F", "reaction_energy": 55, "type": "loss of hydrogen fluoride"}]}

{"reactant": "CC/C=N/C(=O)O", "reactions_kcal_mol": [{"product": "CCC=N.O=C=O", "reaction_energy": -6, "type": "loss of carbon dioxide"}, {"product": "OC(O)=NC1CC1", "reaction_energy": 23}]}

{"reactant": "O=C/C(F)=C(\\C=S)CCl", "reactions_kcal_mol": [{"product": "FC1=CO[C@H]2S[C@@]12CCl", "reaction_energy": 2}, {"product": "O=C=C(F)/C(=C\\S)CCl", "reaction_energy": 14, "type": "[1,5] hydrogen shift"}, {"product": "O/C=C(/F)C(=C=S)CCl", "reaction_energy": 11, "type": "[1,5] hydrogen shift"}, {"product": "FC1=COC(=S)C1CCl", "reaction_energy": -7}, {"product": "C=C(C=S)C(F)(Cl)C=O", "reaction_energy": 3, "type": "[1,3] shift of a group"}]}

{"reactant": "[C-]#[N+]O/C=C(\\C)F", "reactions_kcal_mol": [{"product": "[C-]#[N+]C(C)(F)C=O", "reaction_energy": -64, "type": "[1,3] shift of a group"}]}